Calculated start, saddle point and product (gas phase, no zero-point energy; machine-learned potential, ±0.5 kcal/mol)

C=C(C)CCNCN → C=C(C)CCN.C=N

Reactant (Å):
C 1.008 2.465 0.440
C 0.299 1.744 -0.431
C -1.103 2.114 -0.820
C 0.868 0.497 -1.065
C 0.830 -0.706 -0.129
N -0.520 -0.978 0.341
C -0.606 -2.164 1.189
N -0.600 -3.416 0.464
H 2.026 2.200 0.693
H 0.590 3.340 0.919
H -1.465 2.968 -0.251
H -1.140 2.365 -1.882
H -1.779 1.271 -0.677
H 0.304 0.256 -1.968
H 1.905 0.671 -1.358
H 1.525 -0.534 0.707
H 1.186 -1.584 -0.671
H -0.841 -0.178 0.874
H 0.214 -2.209 1.918
H -1.540 -2.094 1.744
H 0.311 -3.600 0.067
H -1.255 -3.360 -0.305

Transition state (Å), 56.1 kcal/mol above it:
C 0.685 2.483 0.318
C 0.123 1.663 -0.573
C -1.246 1.908 -1.134
C 0.842 0.421 -1.057
C 0.999 -0.629 0.036
N -0.299 -1.045 0.574
C -0.286 -2.346 1.428
N -0.867 -3.223 0.476
H 1.682 2.302 0.700
H 0.169 3.361 0.678
H -1.705 2.792 -0.697
H -1.192 2.043 -2.215
H -1.899 1.050 -0.961
H 0.297 -0.020 -1.893
H 1.836 0.681 -1.421
H 1.617 -0.243 0.846
H 1.468 -1.529 -0.361
H -0.803 -0.260 0.984
H 0.739 -2.530 1.763
H -0.916 -2.124 2.295
H -0.174 -3.881 0.136
H -0.858 -1.806 -0.120

Product (Å), at 17.4 kcal/mol:
C 0.759 2.803 0.167
C 0.178 1.991 -0.719
C -1.192 2.263 -1.264
C 0.862 0.731 -1.195
C 0.914 -0.349 -0.108
N -0.370 -0.748 0.458
C -0.398 -3.640 1.879
N -0.771 -4.732 1.342
H 1.754 2.606 0.544
H 0.257 3.689 0.531
H -1.629 3.160 -0.829
H -1.151 2.386 -2.347
H -1.861 1.420 -1.071
H 0.336 0.336 -2.067
H 1.882 0.957 -1.510
H 1.538 0.009 0.712
H 1.396 -1.241 -0.511
H -0.841 0.066 0.836
H 0.634 -3.295 1.925
H -1.145 -2.986 2.317
H 0.035 -5.233 0.973
H -0.973 -1.123 -0.265

Changing bonds at start, saddle and product (Å; atoms numbered as listed): N6-C7 1.46, 1.56, 3.22; N8-H22 1.01, 1.54, 3.96; N6-H22 2.57, 1.17, 1.01


FCN1CCN=N1 → C/C=N/CF.N#N (loss of nitrogen)

Reactant (Å):
C -1.200 -0.769 -1.057
N -0.142 -0.186 -1.917
N 0.620 0.515 -1.228
N 0.261 0.515 0.109
C -0.659 -0.588 0.354
C 1.299 0.842 1.017
F 0.835 1.735 1.964
H -1.386 -1.798 -1.348
H -2.105 -0.183 -1.226
H -1.417 -0.310 1.077
H -0.117 -1.471 0.710
H 2.105 1.311 0.458
H 1.651 -0.033 1.568

Transition state (Å), 37.2 kcal/mol above it:
C -1.314 -0.843 -0.952
N 0.232 -0.354 -2.219
N 0.920 0.371 -1.701
N 0.047 0.741 0.273
C -0.540 -0.535 0.247
C 1.115 0.893 1.196
F 0.755 1.785 2.198
H -1.608 -1.867 -1.136
H -1.961 -0.069 -1.343
H -1.375 -0.460 0.981
H 0.099 -1.369 0.562
H 1.970 1.324 0.675
H 1.403 -0.036 1.699

Product (Å), at -47.5 kcal/mol:
C -1.724 -0.778 -0.298
N 0.632 -0.013 -2.996
N 1.500 0.365 -2.442
N 0.029 0.679 0.492
C -0.489 -0.480 0.480
C 1.248 0.823 1.234
F 1.150 1.934 2.037
H -1.514 -1.536 -1.055
H -2.088 0.123 -0.782
H -2.494 -1.185 0.357
H -0.039 -1.308 1.039
H 2.069 0.989 0.537
H 1.462 -0.032 1.882

Changing bonds at start, saddle and product (Å; atoms numbered as listed): C1-N2 1.48, 2.06, 3.66; N3-N4 1.38, 2.19, 3.30; C5-H10 1.08, 1.11, 2.13; C1-H10 2.19, 1.97, 1.09